Calculated reaction energies (electronic energies, gas phase; reactants and products apart; ±0.5 kcal/mol)

reactant: [ClH:5].[SiH2:1]([Cl:2])[CH:3]=[O:4]
product: [SiH2:1]([CH:3]([Cl:2])[OH:4])[Cl:5]
bonds: broken Si1–Cl2, Cl5–H6; formed Si1–Cl5, Cl2–C3, O4–H6
reaction energy: -16 kcal/mol

reactant: O=C[SiH2:1]Cl.[ClH:2]
product: O=C[SiH:1](Cl)[Cl:2].[H:3][H:4]
bonds: broken Si1–H3, Cl2–H4; formed Si1–Cl2, H3–H4
reaction energy: -19 kcal/mol

reactant: O=[CH:2][SiH2:1]Cl.[ClH:3]
product: Cl[SiH2:1][Cl:3].[H:4][H:5].[O+]#[C-:2]
bonds: broken Si1–C2, C2–H4, Cl3–H5; formed Si1–Cl3, H4–H5
reaction energy: -23 kcal/mol